Calculated reaction path (gas phase, electronic energies; machine-learned potential, ±6 kJ/mol)

C/N=C(\C)C1(COC)CN1 → C=[NH+][C-](COC)/C(C)=N/C (ring opening)

Reactant (Å):
C 3.26 -1.28 0.14
N 2.24 -0.34 -0.29
C 1.02 -0.58 0.01
C 0.53 -1.78 0.78
C -0.01 0.38 -0.50
C -1.11 0.77 0.47
O -2.24 1.22 -0.24
C -3.17 1.81 0.63
C -0.27 0.34 -1.96
N 0.46 1.46 -1.36
H 4.24 -0.87 -0.11
H 3.16 -2.24 -0.36
H 3.23 -1.46 1.22
H 1.18 -2.64 0.61
H 0.53 -1.58 1.85
H -0.48 -2.04 0.48
H -1.38 -0.08 1.10
H -0.73 1.57 1.12
H -4.02 2.11 0.02
H -3.51 1.11 1.39
H -2.75 2.69 1.12
H -1.26 0.58 -2.32
H 0.30 -0.39 -2.53
H 1.46 1.31 -1.48

Transition state (Å), 224 kJ/mol above it:
C 3.20 -1.55 0.01
N 2.22 -0.55 -0.37
C 1.03 -0.59 0.18
C 0.62 -1.63 1.20
C 0.14 0.44 -0.19
C -1.12 0.75 0.55
O -2.21 0.95 -0.33
C -3.33 1.44 0.37
C -0.08 1.12 -2.38
N 0.56 1.41 -1.14
H 4.15 -1.31 -0.47
H 2.90 -2.55 -0.33
H 3.35 -1.60 1.09
H 1.21 -2.54 1.10
H 0.76 -1.26 2.22
H -0.43 -1.90 1.09
H -1.36 -0.04 1.27
H -0.94 1.67 1.12
H -4.12 1.61 -0.36
H -3.68 0.71 1.11
H -3.10 2.38 0.88
H -1.15 1.11 -2.39
H 0.51 0.73 -3.20
H 1.56 1.29 -1.24

Product (Å), at 32 kJ/mol:
C 3.15 -1.78 0.01
N 2.21 -0.75 -0.38
C 1.07 -0.66 0.21
C 0.60 -1.60 1.30
C 0.18 0.40 -0.18
C -1.12 0.75 0.40
O -2.19 0.41 -0.48
C -3.43 0.81 0.05
C 0.13 2.19 -1.84
N 0.67 1.18 -1.18
H 4.08 -1.63 -0.53
H 2.78 -2.78 -0.25
H 3.37 -1.77 1.08
H 1.13 -2.54 1.26
H 0.77 -1.16 2.28
H -0.46 -1.80 1.20
H -1.26 0.25 1.36
H -1.16 1.84 0.59
H -4.20 0.52 -0.67
H -3.63 0.31 1.00
H -3.47 1.89 0.20
H -0.89 2.46 -1.66
H 0.74 2.68 -2.57
H 1.61 0.86 -1.42

Bond lengths, start to saddle to product (Å; atoms in order): C5–C9 1.49, 2.30, 2.43